Computed reactions, easiest found (gas phase, no zero-point energy; products apart; ±0.6 kcal/mol)

Reactant: C=CC(C#N)S/C=C/[SiH3]
Product: N#C/C=C\CC([SiH3])C=S
Reaction energy: -7 kcal/mol
Barrier: 24 kcal/mol

Reactant: C=CC(C#N)S/C=C/[SiH3]
Product: C=CC=C=NC([SiH3])C=S
Reaction energy: +25 kcal/mol
Barrier: 39 kcal/mol

Reactant: C=CC(C#N)S/C=C/[SiH3]
Product: C=CC=C=N.[SiH3]C=C=S
Reaction energy: +37 kcal/mol
Barrier: 57 kcal/mol